Computed reactions and their energies (gas phase, no zero-point energy; reactants and products apart; closed-shell steps only; machine-learned potential, ±0.6 kcal/mol)

C/N=C/CO[C@H]1C[C@H]1C
→ CN/C=C/O[C@H]1C[C@H]1C: ΔE +3 kcal/mol
→ C=C(C)COC/C=N/C: ΔE -8 kcal/mol
→ C/N=C/COC=C(C)C: ΔE -12 kcal/mol
→ C=CC(C)OC/C=N/C: ΔE -8 kcal/mol
→ C/C=C(/C)OC/C=N/C: ΔE -11 kcal/mol
→ C/N=C/CO.CC1C=C1: ΔE +38 kcal/mol
→ C=CN=C.C[C@@H]1C[C@@H]1O: ΔE +16 kcal/mol


C=CC=C.O=C1C=CC(=O)C(C2CO2)=C1
→ C=C=CC[C@H]1C(=O)C=CC(=O)[C@@H]1[C@H]1CO1: ΔE -4 kcal/mol
→ C=C[C@H]1C[C@@H]2C=C(C=C([C@@H]3CO3)C2=O)O1: ΔE +34 kcal/mol
→ C=C[C@H]1C[C@H]2C=C(O1)C([C@H]1CO1)=CC2=O: ΔE +45 kcal/mol


C[C@]1(Cl)/C(=C/O)NC[C@@H]1F
→ CC1=C(C=O)NCC1F.Cl: ΔE +7 kcal/mol
→ C[C@@]1(Cl)[C@@H](F)CN[C@@H]1C=O: ΔE -3 kcal/mol
→ C[C@]1(Cl)C(C=O)=NC[C@@H]1F.[H][H]: ΔE +23 kcal/mol